Computed reactions, easiest found (electronic energies, gas phase; reactants and products apart; closed-shell steps only; from a machine-learned potential)

NCN1CSN=C(Cl)C1
→ ClC12CN(CN1)CSN2: activation energy 46.0 ± 0.6 kcal/mol, ΔE -2.3 ± 0.6 kcal/mol
→ C=N.ClC1=NSCNC1: activation energy 61.2 ± 0.6 kcal/mol, ΔE 24.7 ± 0.6 kcal/mol
→ C=C(Cl)NSC/N=C/N: activation energy 67.6 ± 0.6 kcal/mol, ΔE 8.0 ± 0.6 kcal/mol
→ NCN1CSN=C1CCl: activation energy 80.9 ± 0.6 kcal/mol, ΔE -5.5 ± 0.6 kcal/mol

---

N=C/C=C/CN.Oc1ccno1
→ N=CCC(CN)Oc1ccno1: activation energy 46.1 ± 0.8 kcal/mol, ΔE -11.6 ± 0.8 kcal/mol

---

CCNCC(N)SC
→ CCNCC=N.CS: activation energy 46.2 ± 0.6 kcal/mol, ΔE 20.7 ± 0.6 kcal/mol
→ C=C.CSC(N)CN: activation energy 71.3 ± 0.6 kcal/mol, ΔE 20.0 ± 0.6 kcal/mol
→ CCNC.CSC=N: activation energy 102.8 ± 0.6 kcal/mol, ΔE 17.1 ± 0.6 kcal/mol

---

C=C1NOCC/C1=N/N
→ CC1=C(N=N)CCON1: activation energy 27.3 ± 0.6 kcal/mol, ΔE -3.4 ± 0.6 kcal/mol
→ CC(=N)/C(CC=O)=N\N: activation energy 44.3 ± 0.7 kcal/mol, ΔE -42.1 ± 0.6 kcal/mol

---

C[Si@@H]1C[C@H](N)CP1
→ C=CCP[SiH](C)N: activation energy 50.8 ± 0.5 kcal/mol, ΔE -0.1 ± 0.5 kcal/mol
→ C[SiH]1C=CCP1.N: activation energy 62.9 ± 0.5 kcal/mol, ΔE 14.5 ± 0.5 kcal/mol
→ C[SiH]1CC=CP1.N: activation energy 66.5 ± 0.5 kcal/mol, ΔE 15.4 ± 0.5 kcal/mol
→ C/[SiH]=P/CC(C)N: activation energy 75.6 ± 0.5 kcal/mol, ΔE 28.1 ± 0.5 kcal/mol
→ CP[SiH](C)CC=N: activation energy 81.2 ± 0.5 kcal/mol, ΔE 12.7 ± 0.5 kcal/mol
→ C[SiH](C)PCC=N: activation energy 97.5 ± 0.5 kcal/mol, ΔE 11.2 ± 0.5 kcal/mol

---

C1C2SP12.PCC1NN1
→ PCC1N[NH+]1P1CC1[S-]: activation energy 25.3 ± 0.7 kcal/mol, ΔE 9.4 ± 0.6 kcal/mol
→ PC[C@@H]1NN1C[C@@H]1PS1: activation energy 39.6 ± 0.7 kcal/mol, ΔE -23.9 ± 0.6 kcal/mol

---

CO/C=C1\NCCN1C(C)O
→ CC=O.COCC1=NCCN1: activation energy 27.1 ± 0.8 kcal/mol, ΔE 1.6 ± 0.8 kcal/mol
→ CC=O.COC=C1NCCN1: activation energy 45.8 ± 0.8 kcal/mol, ΔE 15.4 ± 0.8 kcal/mol
→ COC[C-]1NCC/[N+]1=C(\C)O: activation energy 54.4 ± 0.8 kcal/mol, ΔE 34.8 ± 0.8 kcal/mol
→ C.CO/C=C1\NCCN1C=O: activation energy 79.9 ± 0.8 kcal/mol, ΔE -1.2 ± 0.8 kcal/mol

---

COCC1(F)CS1
→ COC/C(F)=C\S: activation energy 53.6 ± 2.1 kcal/mol, ΔE 2.9 ± 0.5 kcal/mol
→ [CH2-]/[S+]=C(/F)COC: activation energy 54.4 ± 0.5 kcal/mol, ΔE 41.1 ± 0.5 kcal/mol
→ COC/C(F)=C/S: activation energy 55.8 ± 2.1 kcal/mol, ΔE 1.5 ± 0.5 kcal/mol
→ CO/C=C(\F)CS: activation energy 60.2 ± 0.5 kcal/mol, ΔE 2.7 ± 0.5 kcal/mol
→ CO/C=C(/F)CS: activation energy 61.2 ± 0.5 kcal/mol, ΔE 2.5 ± 0.5 kcal/mol
→ COCC(=S)CF: activation energy 69.4 ± 0.5 kcal/mol, ΔE 2.7 ± 0.5 kcal/mol
→ COCC1=CS1.F: activation energy 70.3 ± 0.5 kcal/mol, ΔE 43.1 ± 0.5 kcal/mol
→ CO[C@@H]1SC[C@@H]1F: activation energy 74.9 ± 0.5 kcal/mol, ΔE -1.9 ± 0.5 kcal/mol

---

C[C@@H]1CC[C@@]1(C)CF
→ C=C(C)CF.C=CC: activation energy 66.5 ± 2.1 kcal/mol, ΔE 22.1 ± 0.6 kcal/mol
→ C/C=C(\C)CF.C=C: activation energy 69.4 ± 2.1 kcal/mol, ΔE 23.3 ± 0.6 kcal/mol
→ C[C@@H]1CCC[C@@]1(C)F: activation energy 72.3 ± 0.6 kcal/mol, ΔE -22.7 ± 0.6 kcal/mol

---

C=C(OC=O)C(=O)Cl
→ CC(=O)C(=O)Cl.[C-]#[O+]: activation energy 47.1 ± 0.6 kcal/mol, ΔE -2.2 ± 0.6 kcal/mol
→ C=C=O.O=CCl.[C-]#[O+]: activation energy 52.7 ± 0.6 kcal/mol, ΔE 24.8 ± 0.6 kcal/mol
→ C=C(C=O)OC(=O)Cl: activation energy 62.8 ± 0.6 kcal/mol, ΔE 5.9 ± 0.6 kcal/mol
→ C=C1OC(=O)C1=O.Cl: activation energy 67.6 ± 0.6 kcal/mol, ΔE 24.2 ± 0.6 kcal/mol
→ C=CC(=O)Cl.O=C=O: activation energy 82.8 ± 0.6 kcal/mol, ΔE -22.9 ± 0.6 kcal/mol
→ C#CC(=O)Cl.O=CO: activation energy 88.9 ± 0.6 kcal/mol, ΔE 31.1 ± 0.6 kcal/mol

---

C=CC(=S)NN.CPCN1N=CS1
→ CPC(C/C=C(\S)NN)N1N=CS1: activation energy 57.5 ± 0.9 kcal/mol, ΔE -5.3 ± 0.9 kcal/mol
→ C=CC=S.CP(CN1N=CS1)NN: activation energy 60.0 ± 0.9 kcal/mol, ΔE 8.1 ± 0.9 kcal/mol

---

CC1(N(C=O)C=O)N=CNO1
→ C/C(=N\C=[NH+]/[O-])N(C=O)C=O: activation energy 23.9 ± 0.8 kcal/mol, ΔE 13.8 ± 0.8 kcal/mol
→ C[C@@]12ON=CN1[C@H](O)N2C=O: activation energy 48.7 ± 0.8 kcal/mol, ΔE 14.2 ± 0.8 kcal/mol
→ C/C(=N\C=N/O)N(C=O)C=O: activation energy 57.6 ± 0.8 kcal/mol, ΔE 3.7 ± 0.8 kcal/mol
→ C.O=CN(C=O)c1ncno1: activation energy 73.2 ± 0.8 kcal/mol, ΔE -3.5 ± 0.8 kcal/mol